Calculated relative energies of isomers, kcal/mol (electronic energies, gas phase; best shapes found)

| isomer | energy |
|---|---|
| C[C@@H]1SCN=C(CCl)[C@H]1C | 0.0 |
| C[C@@H]1SCN/C(=C/Cl)[C@H]1C | 9.2 ± 0.7 |
| C/C=C(C)/C(CCl)=N\CS | 21.2 ± 0.7 |
| C=N[C@H](CCl)[C@@H](C)C(C)=S | 22.2 ± 0.7 |
| C=N/C(=C/Cl)[C@@H](C)[C@H](C)S | 23.1 ± 0.7 |

| isomer | energy |
|---|---|
| C/C(=N/N)C(=O)CO | 0.0 |
| C=C(NN)C(=O)CO | 10.4 ± 0.6 |
| CC1(C(=O)CO)NN1 | 17.9 ± 0.6 |
| C=C(NN)/C(O)=C\O | 21.2 ± 0.6 |
| C=C1NNC1(O)CO | 28.1 ± 0.6 |
| N/N=C1\CC1(O)CO | 39.4 ± 0.6 |
| NN[C]CC(=O)CO | 42.0 ± 0.6 |

| isomer | energy |
|---|---|
| C=C1C(C)=CC(=O)/C1=N/C | 0.0 |
| C=NC1=C(C)C(C)=CC1=O | 0.7 ± 0.7 |
| C=[N+]=C1C(=C)C(C)C=C1[O-] | 32.8 ± 2.1 |
| C/N=C1/C(=O)C2CC1=C2C | 76.0 ± 0.7 |

| isomer | energy |
|---|---|
| CCC1CB(C)O1 | 0.0 |
| CCB1CC(C)O1 | 2.6 ± 0.5 |
| C=COB(C)CC | 5.2 ± 0.5 |
| CB1CCC(O)C1 | 19.4 ± 0.5 |
| CCB(C)CC=O | 26.1 ± 0.5 |
| CCB(C)/C=C\O | 28.3 ± 0.5 |

| isomer | energy |
|---|---|
| CNOC1CNC1=O | 0.0 |
| CNOC1CN=C1O | 15.7 ± 0.6 |
| C[NH2+]OC1=C([O-])NC1 | 58.8 ± 0.6 |

| isomer | energy |
|---|---|
| CSCOP(=O)(O)OP(=O)(O)O | 0.0 |
| CSCOP(=O)([O-])O[P+](O)(O)O | 11.1 ± 0.8 |
| CSCOP(=O)([O-])[OH+]P(=O)(O)O | 31.8 ± 0.8 |
| O=P(O)(O)OP1(O)(O)CSCO1 | 33.0 ± 0.8 |